Calculated reaction energies (gas phase, no zero-point energy; products apart; from a machine-learned potential, ±2 kJ/mol)

From O=C(P)C1=CCCC1
1. OC(=P)C1=CCCC1; energy change 18 kJ/mol
2. O=C1PC12CCCC2; energy change 54 kJ/mol
3. C1=CCCC1.O=C=P; energy change 64 kJ/mol
4. C1=C(C2OP2)CCC1; energy change 35 kJ/mol
5. O/C(P)=C1/C=CCC1; energy change 31 kJ/mol